Calculated reactions (electronic energies, gas phase; relative to the pair in contact; ±0.8 kcal/mol)

Reactions of C=[O+]C.COCOCC(F)(F)F

| product | barrier (kcal/mol) |
|---|---|
| C=O.COC[O+](C)CC(F)(F)F | 54.0 |